C#Cc1ccncc1 with 6 partners: lowest calculated barriers found (gas phase, electronic energies; relative to separate molecules)

| partner | products | barrier (kcal/mol) | reaction energy (kcal/mol) |
|---|---|---|---|
| 2-methoxybutadiene | COC1=CCC=C(c2ccncc2)C1 | 24.6 ± 1.0 | -60.2 ± 1.0 |
| vinyl alcohol | O=CC/C=C/c1ccncc1 | 27.6 ± 0.8 | -45.4 ± 0.8 |
| pyridine | C1=C[C@H]2C=N[C@@H]1C=C2c1ccncc1 | 32.4 ± 1.0 | -14.3 ± 1.0 |
| 1-methoxybutadiene | C#CC1=CC=N[C@H]2CC=C[C@H](OC)[C@@H]12 | 35.7 ± 1.0 | -8.4 ± 1.0 |
| hydrogen chloride | C=C(Cl)c1ccncc1 | 42.0 ± 0.7 | -30.0 ± 0.6 |
| methanethiol | C=C(SC)c1ccncc1 | 43.0 ± 2.1 | -38.0 ± 0.7 |